Calculated reaction energies (gas phase, electronic energies; reactants and products apart; closed-shell steps only; machine-learned potential, ±2 kJ/mol)

**Cl.N#C/C=C/C1CC1**
1. N=C(Cl)/C=C/C1CC1; ΔE -8 kJ/mol  (addition)
2. N#CC(Cl)CC1CC1; ΔE -45 kJ/mol  (addition)
3. N#C/C=C/CCCCl; ΔE -94 kJ/mol
4. ClN=C=CCC1CC1; ΔE 156 kJ/mol  (addition)


**CN(C)C.CS(=O)(=O)/C=C\C#N**
1. CN(C)CC(C#N)C=S(C)(=O)O; ΔE 24 kJ/mol  (addition)


**BO.N#C/C=C\Br**
1. N#CC(BO)CBr; ΔE -157 kJ/mol  (addition)
2. OB/N=C/C=C\Br; ΔE -129 kJ/mol  (addition)
3. N#CCC(Br)BO; ΔE -158 kJ/mol  (addition)
4. N#C/C=C(\Br)BO.[H][H]; ΔE -20 kJ/mol
5. OBN=C=CCBr; ΔE -133 kJ/mol  (addition)


**C#CCC(S)c1ccccc1**
1. C=C1CC1(S)c1ccccc1; ΔE 17 kJ/mol
2. S[C@H]1CC2=C[C@H]3C=C[C@@H]2C1=C3; ΔE 215 kJ/mol
3. S[C@H]1C=C=C[C@H]2C=CC=C[C@@H]21; ΔE 180 kJ/mol


**N#C/C=C/CO.P**
1. N#CCC(P)CO; ΔE -100 kJ/mol  (addition)


**COC(SC)c1ccccc1**
1. C=S.CO/C=C1/C=CC=CC1; ΔE 236 kJ/mol
2. C=S.CO/C=C1\C=CC=CC1; ΔE 245 kJ/mol
3. COC(SC)=C1C=CCC=C1; ΔE 107 kJ/mol  ([1,5] hydrogen shift)